Calculated reactions, lowest barriers found (electronic energies, gas phase; reactants and products apart; closed-shell steps only; from a machine-learned potential)

COC(=O)SC(=O)Cl

| product | barrier (kcal/mol) | reaction energy (kcal/mol) |
|---|---|---|
| COC(=O)OC(=S)Cl | 35.4 ± 0.6 | 12.4 ± 0.6 |
| COC(=O)SCl.[C-]#[O+] | 58.5 ± 0.6 | 11.6 ± 0.6 |
| COC(=S)Cl.O=C=O | 72.3 ± 0.6 | -4.7 ± 0.6 |

---

CC(C)CN=S.O=CCN1CO1

| product | barrier (kcal/mol) | reaction energy (kcal/mol) |
|---|---|---|
| CC(C)/C=N/SOCCN1CO1 | 29.0 ± 2.2 | -26.2 ± 2.2 |

---

CO/C=C1/CC(P)OC1=O

| product | barrier (kcal/mol) | reaction energy (kcal/mol) |
|---|---|---|
| CO/C=C(/CC=P)C(=O)O | 56.5 ± 0.7 | 3.5 ± 0.7 |
| COC1=C(C=O)CC(P)O1 | 61.8 ± 0.7 | 7.7 ± 0.7 |
| OC1=C([C@H]2CO2)C[C@H](P)O1 | 72.4 ± 0.7 | 22.8 ± 0.7 |
| COCC(=C=O)CC(=O)P | 81.7 ± 0.7 | 19.8 ± 0.7 |